Calculated relative energies of isomers, kcal/mol (electronic energies, gas phase; best shapes found; machine-learned potential)

| isomer | energy |
|---|---|
| CC/P=C/C(C)C | 0.0 |
| CCC/C=P\CC | 1.8 ± 0.5 |
| C=CC(C)PCC | 2.5 ± 0.5 |
| C=CCCPCC | 4.1 ± 0.5 |
| CCP[C@@H]1C[C@H]1C | 6.2 ± 0.5 |
| CC[PH2]1C2CC21C | 66.4 ± 0.5 |

| isomer | energy |
|---|---|
| C/N=C1\CC(F)(Br)C(C)=N1 | 0.0 |
| C/C(Br)=C(\F)CN(C)C#N | 18.4 ± 0.7 |
| C=C(F)C(C)(Br)N=C=NC | 20.2 ± 0.7 |

| isomer | energy |
|---|---|
| O=C([SiH3])OC(=O)C(=O)Br | 0.0 |
| O=C1OC(=[SiH2])OC1(O)Br | 33.0 ± 0.6 |
| O=C(Br)C(=O)OC(O)=[SiH2] | 36.4 ± 0.7 |

| isomer | energy |
|---|---|
| C=C(C#N)C#N | 0.0 |
| [C-]#[N+]C(=C)C#N | 22.7 ± 0.4 |
| N#CC1=CC1=N | 46.8 ± 0.4 |
| C=C1N=C1C#N | 51.3 ± 0.4 |

| isomer | energy |
|---|---|
| C=C/C(=C/C)CCC | 0.0 |
| C=C(C)/C(=C\C)CC | 0.2 ± 0.3 |
| C=C[C@@]1(CC)C[C@@H]1C | 10.1 ± 0.3 |
| C=C=C(CC)C(C)C | 13.1 ± 0.3 |

| isomer | energy |
|---|---|
| CC(C)(Cl)N1SCCC1=N | 0.0 |
| CC(C)=NSCCC(=N)Cl | 3.6 ± 0.7 |
| C=C(C)N1SCCC1(N)Cl | 10.0 ± 0.7 |
| C=C(C)NSCCC(=N)Cl | 11.2 ± 0.7 |